Calculated reaction energies (gas phase, no zero-point energy; products apart; ±3 kJ/mol)

C[C:1]1([NH:2]C#N)CCSC[S:3]1>>C/[C:1](CCSC[SH:3])=[N:2]/C#N
broken C1–S3, N2–H4; formed S3–H4
energy change +59 kJ/mol

C[C:1]1([NH:2]C#N)CCSC[S:3]1>>C/[C:1](CCSC[SH:3])=[N:2]\C#N
broken C1–S3, N2–H4; formed S3–H4
energy change +62 kJ/mol

C(NC1([CH3:1])CCSCS1)#[N:2]>>[C]1NC2(CCSCS2)[CH2:1][NH:2]1
broken C1–H3; formed C1–N2, N2–H3
energy change +85 kJ/mol

CC1(N[C:1]#[N:2])C[CH2:3]SCS1>>C[C@@]12C[C@@H:3](SCS1)[C:1](=[NH:2])N2
broken C3–H4; formed C1–C3, N2–H4
energy change -56 kJ/mol

C[C:1]1([NH:2]C#N)SCSC[CH2:3]1>>C/[C:1](SCSC[CH3:3])=[N:2]/C#N
broken C1–C3, N2–H4; formed C3–H4
energy change +54 kJ/mol

N#C[NH:3][C:2]1([CH3:1])CCSCS1>>N#C/[N:3]=[C:2]1/CCSCS1.[CH4:1]
broken C1–C2, N3–H4; formed C1–H4
energy change +64 kJ/mol

C1CC([CH3:1])=[C:2](C[CH:3]=[O:4])N1>>C1CC(=[CH2:1])[C@@:2]2(C[C@@H:3]2[OH:4])N1
broken C1–H5; formed C2–C3, O4–H5
energy change +106 kJ/mol

C[C:1]1=C(C[CH:2]=[O:3])[NH:4]CC1>>C[C@:1]12CC[N:4]=C1C[C@H:2]2[OH:3]
broken N4–H5; formed C1–C2, O3–H5
energy change +83 kJ/mol

CC1=C([CH2:1]C=[O:2])NCC1>>CC1=C(/[CH:1]=C/[OH:2])NCC1
broken C1–H3; formed O2–H3
energy change +22 kJ/mol

C[C:1]1=C(C[CH:2]=[O:3])[NH:4]CC1>>C[C:1]12CC[N:4]=C1C[CH2:2][O:3]2
broken N4–H5; formed C1–O3, C2–H5
energy change +1 kJ/mol

CC1=C(CC=O)N[CH2:1][CH2:2]1>>CC([C-](CC=O)[NH+]=[CH2:1])=[CH2:2]
broken C1–C2
energy change +175 kJ/mol

C[C@@H](Cl)[C@@H:1]1[C@H:2]([NH2:3])[C:4]1(Cl)[Cl:5]>>CC(Cl)/[CH:1]=[C:4](/Cl)[CH:2]=[NH:3].[ClH:5]
broken C1–C2, N3–H6, C4–Cl5; formed Cl5–H6
energy change +9 kJ/mol

C[C@@H](Cl)[C@@H:1]1[C@H:2](N)[C:3]1(Cl)[Cl:4]>>C[C@@H](Cl)/[CH:1]=[C:3](\Cl)[C@H:2](N)[Cl:4]
broken C1–C2, C3–Cl4; formed C2–Cl4
energy change -60 kJ/mol

C[C@@H](Cl)[C@@H]1[C@H:1]([NH2:2])[C:3]1(Cl)Cl>>C[C@@H](Cl)[C@H]([CH:1]=[NH:2])[CH:3](Cl)Cl
broken C1–C3, N2–H4; formed C3–H4
energy change -42 kJ/mol

N[C@H]1[C@@H]([C@@H:2]([CH3:1])[Cl:3])C1(Cl)Cl>>N[C@H]1[C@@H]([CH:2]=[CH2:1])C1(Cl)Cl.[ClH:3]
broken C1–H4, C2–Cl3; formed Cl3–H4
energy change +92 kJ/mol

C[C@@H:1]([Cl:2])[C@@H:3]1[C@H](N)C1(Cl)Cl>>C/[CH:1]=[C:3]1/C(N)C1(Cl)Cl.[ClH:2]
broken C1–Cl2, C3–H4; formed Cl2–H4
energy change +121 kJ/mol